Calculated start, saddle point and product (gas phase, no zero-point energy; ±0.6 kcal/mol)

O=CC=C1COC1 → O/C=C\C1=COC1 ([1,5] hydrogen shift)

Start (Å)
O 0.405 -2.165 -1.124
C 1.323 -1.383 -0.982
C 1.175 -0.073 -0.332
C -0.018 0.306 0.126
C -0.612 1.504 0.807
O -1.909 0.867 0.811
C -1.380 -0.317 0.158
H 2.330 -1.634 -1.353
H 2.044 0.567 -0.247
H -0.608 2.425 0.223
H -0.247 1.703 1.816
H -1.472 -1.210 0.776
H -1.837 -0.499 -0.814

Saddle point (Å), 34.9 kcal/mol above the start
O -0.015 -1.810 -1.219
C 1.081 -1.159 -1.120
C 1.254 -0.136 -0.187
C 0.078 0.241 0.435
C -0.628 1.506 0.838
O -1.898 0.801 0.747
C -1.192 -0.383 0.395
H 1.830 -1.311 -1.896
H 2.131 0.489 -0.219
H -0.559 2.342 0.145
H -0.451 1.830 1.863
H -1.520 -1.309 0.857
H -0.921 -1.011 -0.775

Product (Å), 7.1 kcal/mol from the start
O 0.186 -1.952 -1.499
C 1.221 -1.177 -1.096
C 1.118 -0.129 -0.266
C -0.124 0.301 0.327
C -0.645 1.620 0.846
O -1.913 0.945 1.161
C -1.330 -0.206 0.662
H 2.159 -1.492 -1.525
H 2.015 0.435 -0.054
H -0.808 2.406 0.113
H -0.189 2.005 1.755
H -1.863 -1.145 0.668
H -0.635 -1.524 -1.229

Bond lengths, start to saddle to product (Å; atoms in order): C7–H13 1.09, 1.36, 2.41; O1–H13 2.81, 1.29, 0.96


COCc1cccc(OC(F)(F)F)c1 → C=C1C=C(OC(F)(F)F)C=CC1.C=O (loss of formaldehyde)

Start (Å)
C 0.822 -0.296 0.240
C 0.800 0.343 1.467
C -0.261 0.199 2.350
C -1.331 -0.602 1.984
C -1.337 -1.235 0.744
C -0.268 -1.086 -0.131
O 1.881 1.106 1.921
C 2.251 2.169 1.183
F 3.096 2.883 1.906
F 2.869 1.825 0.050
F 1.219 2.940 0.846
C -0.260 -1.755 -1.483
O -0.098 -0.843 -2.546
C -1.201 0.032 -2.674
H 1.661 -0.182 -0.430
H -0.232 0.714 3.300
H -2.165 -0.724 2.659
H -2.182 -1.846 0.454
H 0.579 -2.443 -1.559
H -1.187 -2.327 -1.611
H -1.045 0.610 -3.579
H -2.136 -0.531 -2.762
H -1.277 0.709 -1.820

Saddle point (Å), 64.7 kcal/mol above the start
C 1.096 -0.517 0.226
C 0.931 0.354 1.252
C -0.311 0.508 1.936
C -1.398 -0.183 1.517
C -1.320 -1.011 0.329
C -0.016 -1.301 -0.215
O 2.007 1.076 1.783
C 2.517 2.057 1.014
F 3.377 2.737 1.749
F 3.163 1.589 -0.056
F 1.579 2.892 0.569
C 0.028 -2.038 -1.377
O -0.847 -0.661 -2.601
C -1.811 -0.016 -2.060
H 2.061 -0.649 -0.239
H -0.346 1.159 2.798
H -2.340 -0.093 2.041
H -2.067 -1.792 0.232
H 0.947 -2.131 -1.935
H -0.752 -2.746 -1.604
H -1.698 1.067 -1.931
H -2.837 -0.371 -2.222
H -1.767 -0.273 -0.695

Product (Å), 36.3 kcal/mol from the start
C 0.770 -0.574 0.267
C 0.574 0.348 1.221
C -0.667 0.465 1.971
C -1.728 -0.261 1.604
C -1.697 -1.134 0.381
C -0.305 -1.487 -0.093
O 1.642 1.156 1.628
C 1.705 2.375 1.063
F 2.741 3.008 1.575
F 1.862 2.314 -0.263
F 0.608 3.102 1.287
C -0.061 -2.571 -0.844
O 0.441 -0.230 -3.990
C 0.189 0.339 -2.957
H 1.743 -0.683 -0.192
H -0.689 1.131 2.821
H -2.654 -0.191 2.157
H -2.279 -2.042 0.541
H 0.929 -2.770 -1.230
H -0.846 -3.270 -1.095
H 0.971 0.818 -2.349
H -0.840 0.407 -2.571
H -2.210 -0.590 -0.421

Changing bonds at start, saddle and product (Å; atoms numbered as listed): C12–O13 1.41, 2.04, 3.95; C14–H23 1.09, 1.39, 3.61; C5–H23 3.22, 1.34, 1.10